Isomers, calculated energies in kcal/mol (gas phase, electronic energies; best shapes found; from a machine-learned potential, ±0.6 kcal/mol)

isomer,energy
CBc1cscc1CS,0.0
CBC1=CSCCC1=S,11.0
CBC1=CSCC12CS2,14.2
CBC1=CSCC(=S)C1,14.7
CB[C@]12CSC[C@]13S[C@H]23,50.3